Isomers by computed energy, kcal/mol (electronic energies, gas phase; best shapes found; from a machine-learned potential, ±0.6 kcal/mol)

| isomer | energy |
|---|---|
| C[C@@H](N)[C@@H](C=O)OCCl | 0.0 |
| C=CC(CON)OCCl | 48.8 |
| C[C@H]1[C@H](ON)[C@H]1OCCl | 54.0 |

---

| isomer | energy |
|---|---|
| COCC(C)(F)C(C)=S | 0.0 |
| COCC(F)CC(C)=S | 2.5 |
| C=C(COC)C(C)(F)S | 6.1 |
| CO/C=C(\F)C(C)(C)S | 6.8 |
| COC[C@]1(F)C[C@]1(C)S | 14.4 |

---

| isomer | energy |
|---|---|
| C[C@@H]([C@@H](O)C=S)P(C)O | 0.0 |
| CP1[C@@H](O)C[C@H](S)[C@@H]1O | 5.6 |
| CC(O)P(C)/C(O)=C\S | 18.0 |
| C[C@H](O)P(C)[C@@H](O)C=S | 19.0 |

---

| isomer | energy |
|---|---|
| N=C(S)CN | 0.0 |
| NC/C=N/S | 14.9 |
| NC1CSN1 | 18.2 |
| NC/C=[NH+]\[S-] | 18.7 |
| NCC1NS1 | 19.8 |
| N=S=CCN | 34.6 |

---

| isomer | energy |
|---|---|
| CC(=O)SN(C)C | 0.0 |
| CC(=S)ON(C)C | 34.5 |
| C=C(S)ON(C)C | 49.2 |

---

| isomer | energy |
|---|---|
| O=CNC1CCSC1 | 0.0 |
| O[C@H]1N[C@@H]2CS[C@H]1C2 | 9.8 |
| N[C@@H]1CS[C@H](C=O)C1 | 13.9 |
| O[C@H]1[NH2+][C@@H]2[CH-]S[C@H]1C2 | 77.4 |